Calculated relative energies of isomers, kJ/mol (electronic energies, gas phase; best shapes found)

| isomer | energy |
|---|---|
| CC1(CF)CCNCN1 | 0 |
| C[C@@H]1[C@H](N)N[C@@]1(C)CF | 38 ± 3 |
| C=CC(C)(CF)NCN | 69 ± 3 |
| C=[C-]C(C)(CF)[NH2+]CN | 335 ± 3 |

---

| isomer | energy |
|---|---|
| CCC[C@@]1(C)S[C@@H]1CC | 0 |
| C=C(CCC)C(S)CC | 31 ± 3 |
| CCC[C@@H]1C[C@H](C)[C@@H]1S | 45 ± 3 |
| CCC[C@@]1(C)[C@@H](C)[C@@H]1S | 52 ± 3 |

---

| isomer | energy |
|---|---|
| CP1CC(=N)C(=O)C1 | 0 |
| CP1C=C(O)C(=N)C1 | 2 ± 2 |
| CP1C=C([O-])C(=[NH2+])C1 | 63 ± 2 |
| C=P/C=C(/O)C(=C)N | 136 ± 2 |

---

| isomer | energy |
|---|---|
| C[C@@H]1C[C@H](CF)C(ON)=N1 | 0 |
| C=CCC(CF)C(=N)ON | 69 ± 3 |
| CC(C)=N/C(=C\CF)ON | 97 ± 3 |
| C[C@@H]1C[C@H](CF)C([NH2+][O-])=N1 | 100 ± 3 |
| CC(C)=N/C(=C/CF)ON | 104 ± 3 |
| CC1=[NH+][C-](ON)C(CF)C1 | 201 ± 3 |

---

| isomer | energy |
|---|---|
| CC(S)C1(C#N)COC1 | 0 |
| CC1SC(=N)C12COC2 | 31 ± 3 |
| CC1SN[C]C12COC2 | 178 ± 3 |

---

| isomer | energy |
|---|---|
| O=C(O)C[C@@H]1CCC=C[C@H]1O | 0 |
| OC1(O)C[C@@H]2CCC=C[C@H]2O1 | 47 ± 2 |
| O=C/C=C\CCCCC(=O)O | 53 ± 2 |
| C=CCCC(C=O)CC(=O)O | 59 ± 2 |

---

| isomer | energy |
|---|---|
| N#CC[C@@H]1CCC=C[C@@H]1B(O)O | 0 |
| N=C1C[C@@H]2CC=C[C@H]1[C@@H]2B(O)O | 24 ± 4 |
| C=CCC/C(=C\B(O)O)CC#N | 87 ± 4 |
| N#C/C=C/CC/C=C\CB(O)O | 97 ± 4 |

---

| isomer | energy |
|---|---|
| C[SH+][BH2-]/C=C(\Br)C=O | 0 |
| C[S+]1[BH2-]C1/C(Br)=C\O | 5 ± 2 |
| C=[S+][BH2-]/C=C(/Br)CO | 72 ± 2 |

---

| isomer | energy |
|---|---|
| C[C@@H]1CCC[C@H]2OC(=O)C[C@@H]12 | 0 |
| C[C@@H]1CC[C@@H]2C[C@H]1CC(=O)O2 | 16 ± 2 |
| C[C@@H]1CCC=C[C@H]1CC(=O)O | 39 ± 2 |
| C[C@@H]1CCC[C@H]2OC(O)=C[C@@H]12 | 107 ± 2 |

---

| isomer | energy |
|---|---|
| C/C=[N+](/O)[S-] | 0 |
| C/C=[N+](\[O-])S | 30 ± 2 |
| C=CN(O)S | 44 ± 2 |